[1,3] hydrogen shift, calculated barrier and reaction energy (gas phase, no zero-point energy; closed-shell steps only)

barrier, reaction energy in kcal/mol
C=CC(=O)S → C=CC(O)=S: 30.3 ± 0.4, 1.1 ± 0.3
CC(=O)C/C=C/C(O)B(O)O → CC(=O)/C=C\CC(O)B(O)O: 74.9 ± 0.8, -1.5 ± 0.8
C=C([SiH2]O)C(C)C → C/C(=[SiH]/O)C(C)C: 68.5 ± 0.5, 21.8 ± 0.5
C/C=C(/N)C(O)C=O → C/C=C(N)\C(O)=C/O: 79.2 ± 0.6, 7.2 ± 0.6
C/C(=C/NO)SCCl → C/C(CN[O-])=[S+]/CCl: 71.3 ± 2.1, 30.6 ± 2.1
C=C(C)SC(F)C(=C)N → C=C(C)SC(F)C(C)=N: 67.4 ± 0.6, -3.6 ± 0.6
C[C@]1(F)C[C@](N)(S)OCS1 → C[C@]1(F)C[C@]([NH3+])([S-])OCS1: 31.6 ± 0.7, 20.6 ± 0.7
C[BH2-][NH+]=C=NCB(O)O → CBN/C=N/CB(O)O: 12.6 ± 0.6, -47.2 ± 0.6
CC(=O)C/C=C/C(O)O → C=C(O)C/C=C/C(O)O: 69.3 ± 0.4, 10.9 ± 0.4
CC(=O)C/C=C/C(O)S(C)=O → [CH2-][S+](O)C(O)/C=C/CC(C)=O: 53.3 ± 0.8, 29.9 ± 0.8
C=CC(O)C(=O)OC → C=C/C(O)=C(\O)OC: 78.8 ± 0.3, 23.7 ± 0.3
CSC(O)/C=C/[N+](=O)[O-] → CSC(O)C=C=[N+]([O-])O: 64.0 ± 0.7, 39.0 ± 0.6
CC(=N)PCN → C/C(N)=P\CN: 48.1 ± 0.4, 1.1 ± 0.4
CC1=C(C(C)C)NBN1 → C=C1[NH2+]BN[C-]1C(C)C: 96.4 ± 0.7, 77.4 ± 0.6
O=C(O)C/C=C\CO → OC/C=C\C=C(O)O: 71.7 ± 0.3, 20.1 ± 0.3
C=CCCS(=O)(Cl)=[O+]CO → [CH2+]/C=C\C[SH](=O)(Cl)OCO: 86.6 ± 0.8, 85.0 ± 0.8
C=NC(S)=C=C=C(CN)CO → C=[NH+]C([S-])=C=C=C(CN)CO: 32.0 ± 0.8, 11.0 ± 2.1
[BH3-]O/C(C)=[O+]\CCOC → BOC(C)OCCOC: 17.9 ± 0.6, -20.7 ± 0.6
CC(O)/C=C\[N+](=O)[O-] → CC(O)C=C=[N+]([O-])O: 65.9 ± 0.6, 36.8 ± 0.6
COCC/C(C)=C\O → COCCC(C)C=O: 71.1 ± 0.3, -4.3 ± 0.3
CNC(S)C(C)(C)O → C[NH2+]C([S-])C(C)(C)O: 24.5 ± 0.6, 13.1 ± 0.6
N#CC/C(O)=[O+]\Cc1ccc(C#N)cc1 → N#CCC(O)/[O+]=C/c1ccc(C#N)cc1: 48.5 ± 1.1, -0.5 ± 1.1
C=C(C)/C([SiH3])=N/O → C=C(C)C([SiH3])N=O: 70.4 ± 0.5, 19.1 ± 0.5
C=CC(O)NC(C)=O → C=CC(O)NC(=C)O: 68.2 ± 0.6, 26.6 ± 0.6
O=[N+]([O-])/C=C\C(O)O → [O-][N+](O)=C=CC(O)O: 65.9 ± 0.6, 35.7 ± 0.6